Isomers, calculated energies in kcal/mol (gas phase, no zero-point energy; best shapes found; machine-learned potential, ±0.7 kcal/mol)

isomer,energy
O=C1CN(NCO)C(=O)N1,0.0
NC(=O)CN1NCOC1=O,2.1
O=C1CN2NCOC2(O)N1,13.1
O=C1CNNCOC(=O)N1,17.0
O=C1CN(NCO)C(O)=N1,20.3
OC1=NC2(O)OCNN2C1,24.5

isomer,energy
C[C@@H](N)[C@H]1CCOCN1,0.0
C[C@H]1NCN[C@@H]1CCO,4.9
C=N[C@H](CCO)[C@@H](C)N,13.0